Isomers by computed energy, kcal/mol (electronic energies, gas phase; best shapes found; from a machine-learned potential, ±0.6 kcal/mol)

| isomer | energy |
|---|---|
| CN(CF)C(=O)CN | 0.0 |
| CNC/C(O)=N\CF | 16.5 |
| CO/C(CN)=N/CF | 20.1 |
| C=NC(F)(CN)OC | 21.4 |

| isomer | energy |
|---|---|
| CC1=C=CC=[NH+]/C1=C/[NH-] | 0.0 |
| C#C/C(C)=C(/C=N)N=C | 4.9 |
| CC1=C=CCN=C1C=N | 8.4 |

| isomer | energy |
|---|---|
| NC1(C=S)CC1 | 0.0 |
| N[C@]12CC[C@H]1S2 | 0.3 |
| CCC(N)=C=S | 0.5 |
| [NH3+]C1(C=S)[CH-]C1 | 58.1 |

| isomer | energy |
|---|---|
| CC(C)[C@H]1C[C@@H](S)CC1=O | 0.0 |
| CC(C)[C@H]1C[C@@H](CS)C1=O | 17.9 |
| CC(C)=CCC(C=O)CS | 21.5 |
| CC(C)[C@@]1(C=O)C[C@H]1CS | 25.7 |

| isomer | energy |
|---|---|
| COC(S)C(=O)CNC=S | 0.0 |
| CO[C@H]1S[C@]1(O)CNC=S | 1.0 |
| CO[C@H]1S[C@@H](S)NCC1=O | 1.6 |
| CO[C@H]1S[C@@H](S)NC=C1O | 6.2 |
| C=C(O)C(OC)SC(=N)S | 8.9 |
| COC(S)C(=O)C/N=C/S | 10.4 |
| CO[C@H]1S[C@@H](S)N2C[C@]12O | 14.0 |

| isomer | energy |
|---|---|
| CC#CC=C=N | 0.0 |
| CC=C=C=C=N | 7.8 |
| CC#CC#CN | 8.0 |
| C=C=C=C=CN | 15.3 |
| C=CC#C[C]N | 26.1 |

| isomer | energy |
|---|---|
| C=C1CC(N=C=S)CN1 | 0.0 |
| C=C1CC(SC#N)CN1 | 3.8 |
| C=C(CC(C)=N)SC#N | 11.5 |
| CC1=[NH+][CH-]C(SC#N)C1 | 29.7 |

| isomer | energy |
|---|---|
| COC1=NCC(=N)C1N | 0.0 |
| CO/C(CN)=N/CC#N | 4.4 |
| COC1(CN)N=CC=N1 | 10.4 |
| CO/C(=C/N)N1CC1=N | 49.0 |

| isomer | energy |
|---|---|
| C=C(CC(C)=O)/C(N)=C/C | 0.0 |
| C=C[C@]1(N)CC(=C)O[C@H]1C | 7.5 |
| C=C=C(N)C(C)OC(=C)C | 34.4 |

| isomer | energy |
|---|---|
| CO/C(CC(C)C)=N/CS | 0.0 |
| COC(CC(C)C)/N=C\S | 7.7 |
| CO/C(CC(C)C)=[NH+]/C[S-] | 23.5 |